Addition, calculated (gas phase, electronic energies; relative to separate molecules; closed-shell steps only; ±0.7 kcal/mol)

(reaction energy; kcal/mol)
- C=CNCC#N.CC1SCC1=O → C[C@@H]1SC[C@]1(O)C/C=N/CC#N: -17.7
- C=COC.CCC1CS1 → CCC1(CCOC)CS1: -22.4
- C#CCC1CS1.CO → CO/C=C/CC1CS1: -32.0
- Br.c1ccc(OC2CS2)cc1 → Br[C@@H]1C=CC(O[C@@H]2CS2)=CC1: +13.4
- C=CO.NC(=O)C1CS1 → N=C(OCCO)C1CS1: -0.3
- C#CCC1CS1.c1c[nH]cn1 → C=C(C[C@@H]1CS1)[C@H]1C=NC=N1: -20.5
- C=CO.FCC1CS1 → C[C@@H](O)[C@@H]1S[C@H]1CF: -26.8
- CC(=O)O.N#CCC1CS1 → CC(O)(O)N=C=CC1CS1: +28.3
- CC(=O)O.COC(=O)C1CS1 → CO[C@@](O)(OC(C)=O)[C@@H]1CS1: +4.6
- C=C1CCN1Cl.C=NP → CC1(CN=P)CCN1Cl: -28.5